Loss of acetaldehyde: 10 computed examples (gas phase, no zero-point energy; products apart; closed-shell steps only; from a machine-learned potential, ±0.6 kcal/mol)

(barrier, reaction energy; kcal/mol)
CC(=O)O/C=C\C(O)CC#N>>CC=O.N#CC/C(O)=C\C=O  60  24
C=COC(C=N)N(C)C>>CC=O.CN(C)C=C=N  46  16
C=C=N/C(=C(/C)CO)C(C)O>>C=CN=C=C(C)CO.CC=O  60  16
C=CO/N=C/C>>CC#N.CC=O  28  -40
CS/C=C/C(O)C(C)=O>>CC=O.CS/C=C/C=O  98  15
CC(=O)C/C=C/C(O)B(O)O>>C=C=CC(O)B(O)O.CC=O  95  40
CC(=O)O/C=C\CO>>CC=O.O=C/C=C\O  58  23
CCOCC1=C(CC)NCS1>>C=C1SCNC1CC.CC=O  48  4
CC(=O)C/C=C\C(O)C(C)(C)C>>C=C/C=C(\O)C(C)(C)C.CC=O  63  22
CPC(C)(C)C(C)O>>CC=O.CPC(C)C  84  13